Lowest calculated barriers found (electronic energies, gas phase; relative to the pair in contact; products in contact; closed-shell steps only; ±0.8 kcal/mol)

reaction, reaction energy, barrier (kcal/mol)
O=C(F)CC(F)(F)F.O=[N+]=O>>O=C(F)O[N+](=O)CC(F)(F)F  +9  90
NCCC(=O)F.[Br-]>>NCCBr.[C-]#[O+].[F-]  +51  67
CC(=O)NCC(=O)F.[N-]=[N+]=[N-]>>CC(=O)NCC1(F)N=N[N-]O1  +25  28
CC(=O)NCC(=O)F.[N-]=[N+]=[N-]>>CC1(NCC(=O)F)N=N[N-]O1  +45  47
CC(=O)NCC(=O)F.[N-]=[N+]=[N-]>>CC(=O)N([NH-])CC(=O)F.N#N  +8  60
Cc1ccc(CC(=O)F)cc1.[OH-]>>Cc1[c-]cc(CC(=O)F)cc1.O  +6  7
O=C(F)CC(F)(F)F.[C-]#N>>N#CC([O-])(F)CC(F)(F)F  -8  2
O=C(F)CC(F)(F)F.[C-]#N>>C#N.[O-]/C(F)=C/C(F)(F)F  -7  3
O=C(F)CC(F)(F)F.[C-]#N>>N#CC(F)(F)CC([O-])(F)F  -7  42
O=C(F)CC(F)(F)F.[C-]#N>>N#CO[C-](F)CC(F)(F)F  +42  60
C[S-].O=C(F)CCCl>>CSC([O-])(F)CCCl  -4  5